Lowest calculated barriers found (gas phase, no zero-point energy; relative to separate molecules; products apart, ions in contact; closed-shell steps only; machine-learned potential)

COC1C=C1C.O=C1CC(S)O1
- C=C1[C@H](OC)[C@@H]1[C@]1(O)C[C@H](S)O1: activation energy 44.4 ± 0.8 kcal/mol, ΔE = -9.9 ± 0.8 kcal/mol
- CO[C@H]1C[C@@]1(C)OC1=C[C@@H](S)O1: activation energy 45.0 ± 0.8 kcal/mol, ΔE = -1.2 ± 0.8 kcal/mol
C/C=C\C(O)=C\C
- C=C/C=C(/O)CC: activation energy 38.5 ± 0.3 kcal/mol, ΔE = -1.5 ± 0.3 kcal/mol
- C[C@H]1C(O)=C[C@H]1C: activation energy 44.9 ± 0.3 kcal/mol, ΔE = 7.5 ± 0.3 kcal/mol
- C/C=C\C(=O)CC: activation energy 61.2 ± 0.3 kcal/mol, ΔE = -10.3 ± 0.3 kcal/mol
- C=C/C(O)=C/CC: activation energy 82.9 ± 0.3 kcal/mol, ΔE = -0.2 ± 0.3 kcal/mol
COC[S+]1CC1
- C=O.C=[S+]CC: activation energy 46.4 ± 0.4 kcal/mol, ΔE = 8.1 ± 0.4 kcal/mol
- C1C2C[S+]12.CO: activation energy 88.9 ± 0.4 kcal/mol, ΔE = 9.7 ± 0.4 kcal/mol
- [CH2-]C[S+]1CO1.[CH3+]: activation energy 115.2 ± 2.0 kcal/mol, ΔE = 109.9 ± 2.0 kcal/mol
C/C=C/SCOC
- CC=C=S.COC: activation energy 67.5 ± 0.5 kcal/mol, ΔE = 25.2 ± 0.5 kcal/mol
- C=O.CC(C)C=S: activation energy 84.5 ± 2.1 kcal/mol, ΔE = 7.4 ± 0.5 kcal/mol
- CCC1COCS1: activation energy 119.3 ± 0.5 kcal/mol, ΔE = -19.2 ± 0.5 kcal/mol
C=CC(=S)NN
- C=C/C(S)=N\N: activation energy 39.6 ± 0.5 kcal/mol, ΔE = 9.1 ± 0.4 kcal/mol
- NNC1=CCS1: activation energy 41.2 ± 0.4 kcal/mol, ΔE = 17.8 ± 0.4 kcal/mol
- C/C=C(/[S-])N=[NH2+]: activation energy 51.8 ± 0.4 kcal/mol, ΔE = 22.3 ± 0.4 kcal/mol
- C/C=C(/[S-])[NH+]=N: activation energy 55.9 ± 0.5 kcal/mol, ΔE = 28.2 ± 0.4 kcal/mol
- C=C=C(S)NN: activation energy 65.7 ± 0.4 kcal/mol, ΔE = 34.2 ± 0.4 kcal/mol
- [NH2+]=NC1([S-])CC1: activation energy 70.3 ± 0.6 kcal/mol, ΔE = 34.0 ± 0.4 kcal/mol
- CC=C=S.N=N: activation energy 74.2 ± 0.4 kcal/mol, ΔE = 39.8 ± 0.4 kcal/mol
CCCC(=S)C(C)C
- C=CCC(S)C(C)C: activation energy 58.3 ± 0.6 kcal/mol, ΔE = 6.3 ± 0.6 kcal/mol
- CCCC(S)=C(C)C: activation energy 60.6 ± 0.6 kcal/mol, ΔE = 2.6 ± 0.6 kcal/mol
- CC/C=C(\S)C(C)C: activation energy 61.0 ± 0.6 kcal/mol, ΔE = 2.7 ± 0.6 kcal/mol
- C=CC.CCCC=S: activation energy 70.5 ± 2.1 kcal/mol, ΔE = 28.9 ± 0.6 kcal/mol
CNSC(C)(C)C(C)S
- C=C(C)C(C)S.CNS: activation energy 57.8 ± 0.7 kcal/mol, ΔE = 24.8 ± 0.6 kcal/mol
- C=CC(C)(C)SNC.S: activation energy 68.5 ± 0.8 kcal/mol, ΔE = 21.4 ± 0.6 kcal/mol
- CC=S.CNSC(C)C: activation energy 80.3 ± 0.6 kcal/mol, ΔE = 23.2 ± 0.6 kcal/mol
- C.CNSC(C)(C)C=S: activation energy 88.9 ± 2.1 kcal/mol, ΔE = 17.6 ± 0.6 kcal/mol
CB/N=C(/F)Cl.CC(C)=C=C=S
- C[B-](/N=C(\F)Cl)=C(\C#[S+])C(C)C: activation energy 10.1 ± 0.8 kcal/mol, ΔE = -47.5 ± 0.8 kcal/mol
C#CONCO.CN(C=S)SS
- C=C(ONCO)SSN(C)C=S: activation energy 27.4 ± 0.8 kcal/mol, ΔE = -54.1 ± 0.8 kcal/mol
N#COC1(Cl)C=C1
- O=C=NC1C=C1Cl: activation energy 18.6 ± 0.5 kcal/mol, ΔE = -23.6 ± 0.5 kcal/mol
- N#COC1C=C1Cl: activation energy 32.7 ± 0.5 kcal/mol, ΔE = 0.7 ± 0.5 kcal/mol
- N#COC1=CC1Cl: activation energy 43.0 ± 0.5 kcal/mol, ΔE = 7.3 ± 0.5 kcal/mol
O=C(F)C(O)F.OC12[CH-][S+]1N2
- O=C1NS[C@H]1[C@@](O)(F)[C@@H](O)F: activation energy 1.9 ± 0.8 kcal/mol, ΔE = -35.1 ± 0.8 kcal/mol
- F.O=C(OC12[CH-][S+]1N2)C(O)F: activation energy 35.9 ± 0.8 kcal/mol, ΔE = -6.3 ± 0.8 kcal/mol
- OC(F)C(O)(F)OC12[CH-][S+]1N2: activation energy 35.9 ± 0.8 kcal/mol, ΔE = -9.2 ± 0.8 kcal/mol
- O=C1NS[C@H]1O[C@H](F)[C@H](O)F: activation energy 49.2 ± 0.9 kcal/mol, ΔE = -19.2 ± 0.8 kcal/mol
C/C=C1\OCCCC1N
- C=CCC(N)C(=O)CC: activation energy 60.0 ± 0.6 kcal/mol, ΔE = 0.0 ± 0.6 kcal/mol
- C=CCC(N)/C(O)=C/C: activation energy 77.2 ± 0.7 kcal/mol, ΔE = 7.7 ± 0.6 kcal/mol
- CC=C=C(N)CCCO: activation energy 87.4 ± 0.6 kcal/mol, ΔE = 25.6 ± 0.6 kcal/mol
- C/C=C\OCCCC=N: activation energy 101.1 ± 0.6 kcal/mol, ΔE = 18.2 ± 0.6 kcal/mol
- C/C=C(/C=N)OCCC: activation energy 103.2 ± 0.7 kcal/mol, ΔE = 13.2 ± 0.6 kcal/mol